Computed reactions, easiest found (gas phase, no zero-point energy; products apart; ±0.5 kcal/mol)

product, reaction energy, barrier (kcal/mol)

COC1=C=CC=C(SC)OC1
C=C(OC)C1=CC1C(=O)SC	-9.3	29.9
COC1=CC=CC2(CS2)OC1	-30.6	67.4
C=O.CSC1=CCC#CCO1	+32.8	72.3

C=C(C)/C([SiH3])=C\N
CC(C)=C([SiH3])C=N	+0.4	30.1
CC1=C([SiH3])C(N)C1	+11.7	55.4
C[C@H]1C[C@]1([SiH3])C=N	+10.1	66.1
C.C=C=C([SiH3])C=N	+30.1	80.2